Isomers, calculated energies in kcal/mol (gas phase, electronic energies; best shapes found; from a machine-learned potential)

C/C(C=O)=C/C=C\C=N < CC(=C=O)/C=C\C=C\N < CC(=C=O)[C@H]1C=C[C@H]1N < CC1=C([O-])[NH2+][C@@H]2C=C[C@H]12 < C[C@@H]1C(=O)[C@H]1/C=C\C=N
0.0, 2.9 ± 0.6, 19.7 ± 0.6, 22.8 ± 0.6, 24.9 ± 0.6

C=C=CCNC=O < C#CC1CNCO1 < C#CC(O)CN=C < C=C1C2CN1CO2 < [CH]NCOC=C=C
0.0, 21.2 ± 0.5, 27.8 ± 0.5, 31.9 ± 0.5, 71.2 ± 0.5

S=C1CCSN1 < SC1=NSCC1 < SC1=CCSN1 < [S-]C1=CC[SH+]N1
0.0, 2.1 ± 0.4, 15.1 ± 0.4, 55.1 ± 0.5

CC/C=C/C(C=O)=N/C(N)=O < C=C(CC)/C(C=O)=N/C(N)=O < CCC1=CC1(C=O)NC(N)=O < CC=C=CC(=C/O)/N=C(/N)O < CCC1=CC1(C=O)/N=C(/N)O < CCC1=CC1(C=O)NC(=N)O < CC=C=C/C(C=O)=N/C(N)O
0.0, 0.9 ± 0.8, 21.2 ± 0.8, 27.1 ± 0.8, 35.5 ± 0.8, 38.1 ± 0.8, 42.7 ± 0.8

C=C1COCC1CN < COC/C(C)=C/C=N < C=C(/C=C/N)COC < C=C(CC=N)COC < COCC1=CC(N)C1
0.0, 8.2 ± 0.6, 9.3 ± 0.6, 13.1 ± 0.6, 24.5 ± 0.6

CC1(C)CCCC(=O)C1 < CC1CC(C)(C)CC1=O < CC1CC(C)(C)C=C1O < CCCC(C)(C)C=C=O < CCC[C@]1(C)C[C@@H]1C=O
0.0, 1.8 ± 0.4, 13.4 ± 0.4, 26.0 ± 0.4, 31.2 ± 0.4